Calculated reactions, lowest barriers found (electronic energies, gas phase; products apart; closed-shell steps only)

**C#CC[C@@H]1C=C[C@@H](CF)C=C1**
  C=C=C[C@H]1C=CC=C[C@@H]1CF   activation energy 38.9 ± 0.8 kcal/mol; energy change -0.5 ± 0.8 kcal/mol  ([3,3] sigmatropic shift)
  FC[C@H]1C=C[C@@H]2C=C=C[C@@H]2C1   activation energy 77.6 ± 2.1 kcal/mol; energy change 33.2 ± 2.1 kcal/mol
  C=C=C.FCC1C=C=CC=C1   activation energy 82.5 ± 0.8 kcal/mol; energy change 66.3 ± 0.8 kcal/mol


**C#CC1(N=N)CO1**
  C=C=C1CO1.N#N   activation energy 12.2 ± 0.5 kcal/mol; energy change -46.4 ± 0.5 kcal/mol  (loss of nitrogen)
  C#C[C-](CO)[N+]#N   activation energy 31.3 ± 0.5 kcal/mol; energy change -22.5 ± 0.5 kcal/mol
  N=NC1=C=COC1   activation energy 64.3 ± 0.5 kcal/mol; energy change 8.9 ± 0.5 kcal/mol  ([1,3] shift of a group)


**C#CC[C@@H]1C=C[C@H](C#CC)C=C1**
  C#CC[C@H]1C=C[C@H]2C(=C=C)[C@H]2C1   activation energy 61.5 ± 0.5 kcal/mol; energy change 18.0 ± 0.5 kcal/mol